Substituent effects on [R]C(CO)CNC(C)=O (loss of formaldehyde), computed (gas phase, electronic energies; products apart; closed-shell steps only; lowest routes found; from a machine-learned potential, ±0.8 kcal/mol)

R = difluoromethyl: CC(=O)NCC(CO)C(F)F → C=O.CC(=O)NCCC(F)F

| R | barrier (kcal/mol) | reaction energy (kcal/mol) |
|---|---|---|
| methyl | 94.8 | 20.8 |
| dimethylphosphino | 88.9 | 18.1 |
| aminomethyl | 95.6 | 22.5 |
| difluoromethyl | 96.2 | 19.9 |
| trimethylsilyl | 88.3 | 19.8 |